Loss of hydrogen bromide: 12 computed examples (electronic energies, gas phase; products apart; closed-shell steps only; machine-learned potential, ±2 kJ/mol)

reaction energy in kJ/mol
C/N=N\C(O)Br → Br.C/N=N\C=O: 47
C[C@@H](Br)[C@H](O)ON → Br.C/C=C(/O)ON: 91
CCOCC(C)(O)Br → Br.CCOCC(C)=O: 56
C=C1C[C@@H](C#N)S[C@](C)(Br)N1 → Br.C=C1CC(C#N)SC(C)=N1: 45
C=NC(C)(Br)CO → Br.C=NC(=C)CO: 106
COC(Br)(CCN)OC → Br.COC(=CCN)OC: 106
COC(Br)(CF)OC → Br.COC(=CF)OC: 123
C=C(Br)C(C=N)[SiH2]C → Br.C=C=C(C=N)[SiH2]C: 98
NCCC(O)(Br)CNN → Br.NCCC(=O)CNN: 57
CB(N)C(C)(N)Br → Br.C=C(N)B(C)N: 97
COCC(C)(C)Br → Br.C=C(C)COC: 100
CN1CC(C=O)=NC1Br → Br.Cn1cnc(C=O)c1: -34